Calculated relative energies of isomers, kcal/mol (electronic energies, gas phase; best shapes found; machine-learned potential, ±0.8 kcal/mol)

C#CC#C[SiH](NCC)OCS < C#CC1=C[SiH2]N(CC)OCS1 < C#CC#C[SiH2]N(CC)OCS
0.0, 57.8, 77.2